Computed reactions, easiest found (gas phase, electronic energies; reactants and products apart; ±0.7 kcal/mol)

reactant: C=CCCC(=O)Cl.CBC
product: CB(C)CCCCC(=O)Cl
reaction energy: -33.4 kcal/mol
barrier: 0.6 kcal/mol

reactant: C=CCCC(=O)Cl.CBC
product: C=CCCC(Cl)OB(C)C
reaction energy: -47.5 kcal/mol
barrier: 8.6 kcal/mol

---

reactant: CBC.CC(=O)CC(=O)Cl
product: CB(C)Cl.CC(=O)CC=O
reaction energy: -28.9 kcal/mol
barrier: 10.4 kcal/mol